Easiest reactions found, calculated (gas phase, no zero-point energy; reactants and products apart; closed-shell steps only; machine-learned potential)

From CC(C)(N=S)/C(O)=C\O
  CC1(C)N(S)C1(O)C=O   Ea = 14 ± 2 kcal/mol, reaction energy -13 ± 2 kcal/mol
  CC(C)(N[S-])C(=[OH+])C=O   Ea = 17 ± 2 kcal/mol, reaction energy -5 ± 2 kcal/mol  ([1,5] hydrogen shift)
  CC1(C)NSC1(O)C=O   Ea = 23 ± 2 kcal/mol, reaction energy -24 ± 2 kcal/mol
  CC1(C)C2(O)C(O)[N+]12[S-]   Ea = 24 ± 2 kcal/mol, reaction energy 14 ± 2 kcal/mol

From CC(=N)c1ccc(F)cc1
  C.N#Cc1ccc(F)cc1   Ea = 102 ± 1 kcal/mol, reaction energy 6 ± 1 kcal/mol  (loss of methane)
  CC#N.Fc1ccccc1   Ea = 102 ± 1 kcal/mol, reaction energy 8 ± 1 kcal/mol

From CP(C)CC(=N)C(F)F
  C=C(N)C(F)F.C=PC   Ea = 44 ± 1 kcal/mol, reaction energy 33 ± 1 kcal/mol
  CP(C)/C=C(\N)C(F)F   Ea = 68 ± 1 kcal/mol, reaction energy -1 ± 1 kcal/mol  ([1,3] hydrogen shift)
  CP(C)CC(N)=C(F)F   Ea = 72 ± 1 kcal/mol, reaction energy 8 ± 1 kcal/mol  ([1,3] hydrogen shift)
  CP(C)C.N#CC(F)F   Ea = 93 ± 1 kcal/mol, reaction energy 17 ± 1 kcal/mol
  CP1CC(=N)C(F)C1.F   Ea = 98 ± 2 kcal/mol, reaction energy 1 ± 1 kcal/mol  (loss of hydrogen fluoride)

From O=N[C@@H]1O[C@@H](S)OC(=S)S1
  O=NC(OC=S)SC(=O)S   Ea = 37 ± 1 kcal/mol, reaction energy -7 ± 1 kcal/mol
  S=C1OC(S)O/C=N\OS1   Ea = 38 ± 1 kcal/mol, reaction energy 2 ± 1 kcal/mol  ([3,3] sigmatropic shift)
  O=C(S)OC(=S)S/C=N\O   Ea = 42 ± 1 kcal/mol, reaction energy -27 ± 1 kcal/mol
  O=NC(OC=S)SC(O)=S   Ea = 44 ± 1 kcal/mol, reaction energy 0 ± 1 kcal/mol
  O=NC(O)SC(=S)OC=S   Ea = 45 ± 1 kcal/mol, reaction energy 4 ± 1 kcal/mol

From C[C@@H](O)[C@H](F)CBr
  CC(O)/C=C/Br.F   Ea = 60 ± 1 kcal/mol, reaction energy 16 ± 1 kcal/mol  (loss of hydrogen fluoride)
  Br.C=C(F)C(C)O   Ea = 66 ± 1 kcal/mol, reaction energy 20 ± 1 kcal/mol  (loss of hydrogen bromide)
  C/C(O)=C\CBr.F   Ea = 69 ± 1 kcal/mol, reaction energy 9 ± 1 kcal/mol  (loss of hydrogen fluoride)
  C/C=C(/F)CBr.O   Ea = 73 ± 1 kcal/mol, reaction energy 14 ± 1 kcal/mol  (loss of water)
  CC(C=O)CBr.F   Ea = 74 ± 1 kcal/mol, reaction energy 5 ± 1 kcal/mol  (loss of hydrogen fluoride)
  C[C@@H](O)C[C@H](F)Br   Ea = 79 ± 1 kcal/mol, reaction energy 2 ± 1 kcal/mol
  C.O=CC(F)CBr   Ea = 98 ± 2 kcal/mol, reaction energy 17 ± 1 kcal/mol  (loss of methane)
  CC=O.FCCBr   Ea = 101 ± 1 kcal/mol, reaction energy 17 ± 1 kcal/mol  (loss of acetaldehyde)

From CC(=N)CO.CC(=O)O
  CC(=O)OC(C)(N)CO   Ea = 12 ± 1 kcal/mol, reaction energy -13 ± 1 kcal/mol  (addition)